Computed reactions and their energies (gas phase, no zero-point energy; products apart; closed-shell steps only)

**C=C(OC(N)CC)C(N)(O)O**

| product | reaction energy (kcal/mol) | kind |
|---|---|---|
| CC(=O)C(N)(O)O.CCC=N | 2 ± 1 |  |
| C/C=C\N.CC(=O)C(N)(O)O | 4 ± 1 |  |
| C=C(O/C=C\C)C(N)(O)O.N | 20 ± 1 | loss of ammonia |

**NC(F)CC(=O)N=S**

| product | reaction energy (kcal/mol) | kind |
|---|---|---|
| NC(F)CC12N=S1O2 | 1 ± 2 |  |
| C=C(N)F.O=C=NS | -1 ± 2 |  |
| OC12CC(F)NS1=N2 | 19 ± 2 |  |
| F.N=CCC(=O)N=S | 17 ± 2 | loss of hydrogen fluoride |
| NC(F)/C=C(\O)N=S | 6 ± 2 | [1,3] hydrogen shift |

**CNC(=O)C(N)OC**

| product | reaction energy (kcal/mol) | kind |
|---|---|---|
| C/N=C(/O)C(N)OC | 17 ± 1 | [1,3] hydrogen shift |
| CNC(=O)C=N.CO | 16 ± 1 | loss of methanol |
| C[NH2+]/C([O-])=C(\N)OC | 44 ± 1 | [1,3] hydrogen shift |